Easiest reactions found, calculated (electronic energies, gas phase; ±2 kJ/mol)

C=C(C)CNC=O
- C=C(C)C/N=C/O: Ea = 199 kJ/mol; ΔE = +52 kJ/mol
- C=C(C)COC=N: Ea = 242 kJ/mol; ΔE = +68 kJ/mol
- C=C1CNC(O)C1: Ea = 258 kJ/mol; ΔE = +44 kJ/mol
- CC1(C)CN1C=O: Ea = 286 kJ/mol; ΔE = +67 kJ/mol
- CC(C)=C/N=C\O: Ea = 293 kJ/mol; ΔE = +39 kJ/mol
- CC1(C)CN=CO1: Ea = 294 kJ/mol; ΔE = -9 kJ/mol
- CC1CN=COC1: Ea = 335 kJ/mol; ΔE = +15 kJ/mol
- CC1=CC(O)NC1: Ea = 348 kJ/mol; ΔE = +27 kJ/mol